Lowest calculated barriers found (electronic energies, gas phase; relative to separate molecules; products apart, ions in contact; machine-learned potential, ±0.8 kcal/mol)

CNC.COC(=O)CS(=O)(=O)Cl
1. CO/C([O-])=C/S(=O)(=O)Cl.C[NH2+]C; energy change -5 kcal/mol; Ea = 6 kcal/mol
2. CO/C([O-])=C\S(=O)(=O)[NH+](C)C.Cl; energy change +12 kcal/mol; Ea = 52 kcal/mol
3. COC(=O)CS(=O)(=O)N(C)C.Cl; energy change -9 kcal/mol; Ea = 69 kcal/mol